Computed reactions, easiest found (electronic energies, gas phase; relative to separate molecules; products apart, ions in contact; closed-shell steps only)

CC1CC1=S.FC1=CC1(F)Cl
→ CC1=C(S[C@@H]2[C@@H](F)[C@]2(F)Cl)C1: barrier 30.9 ± 0.8 kcal/mol, energy change -27.5 ± 0.8 kcal/mol  (addition)


CC[C@@]1(C=N)CC[C@@H](C)NC1
→ C=N[C@H](C)CC[C@H](C=N)CC: barrier 112.4 ± 0.8 kcal/mol, energy change 20.6 ± 0.8 kcal/mol


CC(=O)OCF.[CH2-][S+](C)C
→ C=C([O-])OCF.C[S+](C)C: barrier 14.4 ± 0.7 kcal/mol, energy change -0.2 ± 0.7 kcal/mol  (hydrogen transfer between molecules)


O=C[C@@H]1CC[C@@H]1CCl
→ O/C=C\C/C=C/CCl: barrier 59.2 ± 2.1 kcal/mol, energy change 5.1 ± 0.6 kcal/mol
→ C=C1CCC1C=O.Cl: barrier 61.4 ± 0.6 kcal/mol, energy change 19.3 ± 0.6 kcal/mol  (loss of hydrogen chloride)
→ C=CC(/C=C\O)CCl: barrier 62.2 ± 2.1 kcal/mol, energy change 7.0 ± 0.6 kcal/mol
→ O/C=C1/CCC1CCl: barrier 72.4 ± 0.6 kcal/mol, energy change 7.6 ± 0.6 kcal/mol  ([1,3] hydrogen shift)


CC(C)(Br)C(=O)F
→ Br.C=C(C)C(=O)F: barrier 55.2 ± 0.5 kcal/mol, energy change 17.2 ± 0.5 kcal/mol  (loss of hydrogen bromide)
→ CC(C)(F)C(=O)Br: barrier 70.9 ± 0.5 kcal/mol, energy change 6.9 ± 0.5 kcal/mol
→ C=C(C)C(O)(F)Br: barrier 72.7 ± 0.5 kcal/mol, energy change 19.5 ± 0.5 kcal/mol
→ CC(CBr)C(=O)F: barrier 73.8 ± 0.5 kcal/mol, energy change -0.1 ± 0.5 kcal/mol
→ CC(C)(F)Br.[C-]#[O+]: barrier 97.2 ± 0.5 kcal/mol, energy change 13.3 ± 0.5 kcal/mol  (loss of carbon monoxide)


COC(C)(C)/C(O)=C/Cl
→ C=O.CC(C)=C(O)CCl: barrier 52.0 ± 0.6 kcal/mol, energy change 12.7 ± 0.6 kcal/mol  (loss of formaldehyde)
→ COC(C)C.O=C=CCl: barrier 96.2 ± 0.6 kcal/mol, energy change 28.9 ± 0.6 kcal/mol


C=NC1=C(O)CC1
→ C/N=C1/CCC1=O: barrier 33.2 ± 0.5 kcal/mol, energy change -9.3 ± 0.5 kcal/mol  ([1,5] hydrogen shift)
→ C/N=C1\[C@@H]2C[C@@]12O: barrier 73.0 ± 0.5 kcal/mol, energy change 33.4 ± 0.5 kcal/mol
→ C=NC(=C=O)CC: barrier 78.0 ± 0.5 kcal/mol, energy change -3.1 ± 0.5 kcal/mol
→ C=N[C@@]12C[C@H]1[C@@H]2O: barrier 80.1 ± 0.6 kcal/mol, energy change 26.4 ± 0.5 kcal/mol


CC[C@@](C)(F)S[C@H](C)S
→ CC=S.CCC(C)(F)S: barrier 47.9 ± 0.6 kcal/mol, energy change 20.7 ± 0.6 kcal/mol


C=NN(CC)C(=O)Br
→ C#N.CC/N=C(/O)Br: barrier 48.1 ± 0.6 kcal/mol, energy change -1.1 ± 0.6 kcal/mol  (loss of hydrogen cyanide)
→ C#N.CC/N=C(\O)Br: barrier 57.1 ± 0.6 kcal/mol, energy change 5.2 ± 0.6 kcal/mol  (loss of hydrogen cyanide)
→ C=C.C=N/N=C(\O)Br: barrier 68.3 ± 0.6 kcal/mol, energy change 34.0 ± 0.6 kcal/mol  (loss of ethylene)
→ C/N=N\C(=O)Br.C=C: barrier 72.8 ± 0.6 kcal/mol, energy change 40.7 ± 0.6 kcal/mol  (loss of ethylene)
→ C=N/N=C(\Br)OCC: barrier 73.9 ± 0.6 kcal/mol, energy change 17.1 ± 0.6 kcal/mol  ([1,3] shift of a group)


CCC1SC(=O)NC=C1C
→ CC/C=C(\C)C=N.O=C=S: barrier 39.8 ± 0.7 kcal/mol, energy change 16.3 ± 0.7 kcal/mol  (retro-[4+2] cycloaddition)
→ CCC1SC(O)=NC=C1C: barrier 46.9 ± 0.7 kcal/mol, energy change 11.3 ± 0.7 kcal/mol  ([1,3] hydrogen shift)
→ CCC(S)/C(C)=C\N=C=O: barrier 71.8 ± 0.7 kcal/mol, energy change 16.7 ± 0.7 kcal/mol
→ CCC(=S)/C(C)=C\NC=O: barrier 72.9 ± 0.7 kcal/mol, energy change 13.9 ± 0.7 kcal/mol


BN(N)/C=C\O.O=C[SiH]1CN1
→ BN(N)/C=C\O[SiH](C=O)CN: barrier 4.6 ± 0.8 kcal/mol, energy change -45.5 ± 0.8 kcal/mol


CC(C)(S)CC(=O)C=O
→ CC1(C)CC(=O)C(O)S1: barrier 37.0 ± 0.6 kcal/mol, energy change -11.6 ± 0.6 kcal/mol
→ C=C(O)C=O.CC(C)=S: barrier 40.3 ± 0.6 kcal/mol, energy change 20.7 ± 0.6 kcal/mol
→ CC(C)(S)/C=C(\O)C=O: barrier 48.8 ± 0.7 kcal/mol, energy change 0.7 ± 0.6 kcal/mol
→ CC(C)(S)C[C]O.[C-]#[O+]: barrier 64.4 ± 0.6 kcal/mol, energy change 54.6 ± 0.6 kcal/mol  (loss of carbon monoxide)
→ CC(C)(CC=O)SC=O: barrier 69.7 ± 0.6 kcal/mol, energy change -4.0 ± 0.6 kcal/mol
→ CC(=O)C=O.CC(C)=S: barrier 80.4 ± 0.6 kcal/mol, energy change 18.5 ± 0.6 kcal/mol